Substituent effects on [R]C=CC#N with cyclopentadiene ([4+2] cycloaddition), calculated (gas phase, no zero-point energy; relative to separate molecules; lowest routes found; from a machine-learned potential, ±4 kJ/mol)

R = cyanomethyl: C1=CCC=C1.N#C/C=C/CC#N → N#CC[C@H]1[C@H](C#N)[C@@H]2C=C[C@H]1C2

barrier, reaction energy (kJ/mol)
R = cyanomethyl, 65, -123
R = oxiranyl, 60, -121
R = allyl, 70, -116
R = bromo, 60, -135
R = propargyl, 71, -118
R = chloromethyl, 65, -123
R = H, 59, -123